Computed reactions, easiest found (gas phase, no zero-point energy; reactants and products apart)

reaction, reaction energy, barrier (kcal/mol)
C[SiH2]N[C@H]1N[SiH2]C(=O)[C@@H]1O>>C[SiH2]N.O=C1[SiH2]N=CC1O  +23.9 ± 0.7  51.7 ± 0.7
C[SiH2]N[C@H]1N[SiH2]C(=O)[C@@H]1O>>C[SiH2]/N=C/N[SiH2]/C(O)=C\O  +2.2 ± 0.7  53.4 ± 0.7
C[SiH2]N[C@H]1N[SiH2]C(=O)[C@@H]1O>>C[SiH2]/N=C/C(O)C(=O)[SiH2]N  +6.2 ± 0.7  58.9 ± 0.7
C[SiH2]N[C@H]1N[SiH2]C(=O)[C@@H]1O>>C[SiH2]N[C@H]1N[SiH2]O[C@H]1C=O  -23.6 ± 0.7  61.2 ± 0.7
C[SiH2]N[C@H]1N[SiH2]C(=O)[C@@H]1O>>C[SiH2]NC1[NH2+][SiH2]C([O-])=C1O  +32.4 ± 0.7  66.7 ± 0.7
C[SiH2]N[C@H]1N[SiH2]C(=O)[C@@H]1O>>C[SiH2]N1[C@H]2N[SiH2][C@]1(O)[C@@H]2O  +22.9 ± 0.8  73.8 ± 0.8
C[SiH2]N[C@H]1N[SiH2]C(=O)[C@@H]1O>>C[SiH2]NC1N[SiH2]C(O)=C1O  -1.8 ± 0.7  84.9 ± 0.7
C=C=CC#CO.CC/C=C(\O)S>>C=CC=C=C=O.CC/C=C(\O)S  -30.2 ± 0.8  24.8 ± 0.8
C=CC(C)/C=C(\N)Br>>Br.C=CC(C)C=C=N  +25.3 ± 0.6  39.2 ± 0.6
C=CC(C)/C=C(\N)Br>>C[C@H]1C(C(=N)Br)[C@@H]1C  -4.7 ± 0.6  51.6 ± 0.6
C=CC(C)/C=C(\N)Br>>C[C@H]1CC[C@H]1C(=N)Br  -5.8 ± 0.6  68.2 ± 2.1
C=CC(C)/C=C(\N)Br>>C[C@H]1C=C(Br)N[C@H]1C  -12.1 ± 0.6  69.9 ± 0.6
C=CC(C)/C=C(\N)Br>>C=CC(C)CC(=N)Br  -5.5 ± 0.6  70.3 ± 0.6
C=CC(C)/C=C(\N)Br>>C#C.C/C=C\C(N)Br  +40.6 ± 0.6  80.5 ± 0.6